Calculated barriers (gas phase, no zero-point energy; closed-shell steps only; from a machine-learned potential)

product, barrier (kcal/mol)

# C=C1[C@@H](C)CN[C@@H]1CF
C=C1NCC(C)C1=C.F	63.5 ± 0.6
C[C@H]1CN[C@]2(CF)C[C@H]12	70.1 ± 0.6
C=NC(CF)/C(C)=C\C	77.7 ± 2.1

# C[C@@H](F)[C@H](C)N1C[C@@H]1O
[CH2-]/[N+](=C\O)[C@@H](C)[C@@H](C)F	51.6 ± 0.7
C[C@H](NCC=O)[C@@H](C)F	56.0 ± 2.1
C/C=C(/C)N1CC1O.F	65.1 ± 0.6
C/C(=N/[C@H](C)O)[C@@H](C)F	67.6 ± 2.1
C[C@H](/N=C\CO)[C@@H](C)F	73.0 ± 2.1
C[C@@H](F)[C@H](C)N1C=C1.O	87.1 ± 0.7

# [BH3-]/[O+]=C(/C)OC(=O)CF
BOC(C)=O.O=CCF	7.0 ± 0.6
[BH3-]/[O+]=C(/C)O/C(O)=C\F	79.9 ± 0.6

# CN(C)C(C)(S)C#CF
C[NH+](C)C(C)([S-])C#CF	28.5 ± 0.6
C#CF.CC(=S)N(C)C	53.7 ± 0.7